Calculated barriers for different R in [R]COC(=O)OC with hydrogen bromide (gas phase, electronic energies; reactants and products apart; lowest routes found; ±3 kJ/mol)

R = methoxycarbonyl: Br.COC(=O)COC(=O)OC → CO.COC(=O)COC(=O)Br

R,barrier / kJ/mol,reaction energy / kJ/mol
isopropenyl,134,+54
methylthio,135,+57
2-oxopropyl,139,+55
ethyl,139,+53
trimethylsilyl,140,+52
acetyl,140,+58
chloromethyl,141,+59
2-thienyl,144,+55
bromo,146,+62
difluoromethyl,147,+61
methoxycarbonyl,148,+59
nitro,151,+67
fluoro,152,+63